Addition: 15 computed examples (electronic energies, gas phase; relative to separate molecules; machine-learned potential)

barrier, reaction energy in kJ/mol
COC#CC=N.N=C1OC1O | COC(=C=CN)C1(O)OC1=N | 200 ± 3 | -138 ± 3
C/C=C/NN.C1=C[C@@H]2S[C@@H]2N1 | C[C@@H](/C=N/N)[C@H]1C[C@@H]2S[C@@H]2N1 | 118 ± 3 | -132 ± 3
C=C1[C@@H](C)[C@H]1Cl.CN(O)C(=N)N | CC1C(Cl)=C1CC(N)(N)N(C)O | 199 ± 4 | 8 ± 4
C=CC=C=C=S.NB1CC=C1Cl | C=CC=C=C(S)C1(Cl)C=CB1N | 113 ± 4 | -92 ± 4
CC1=C(C=N)C1.O=C=CC=S | C[C@@]1([C@H](C=O)C=S)C=C1C=N | 165 ± 3 | -49 ± 3
ClC1=C2CC12Br.OC(=S)CCS | O[C@@H](CCS)S[C@@]1(Cl)C2=C[C@]21Br | 108 ± 4 | 0 ± 4
C=C(O)NCl.CN1NC=C1Cl | CN1NCC1(Cl)CC(=O)NCl | 74 ± 3 | -216 ± 3
BNCC(=C)C.CC1=C=[S+][C-]=C1C | C=C(C)CNBC1S[C]C(C)=C1C | 13 ± 4 | -296 ± 4
CC(CO)N=S.OC#CCPO | CC(CO)NSC(=C=O)CPO | -7 ± 9 | -265 ± 9
S=NN1OC2=C1CC2.SC1=CCSS1 | S=NN1O[C@@]2([C@]3(S)C=CSS3)CC[C@@H]12 | 39 ± 4 | -331 ± 4
ClC1=C2CC12Br.OC(=S)CCS | O[C@@](S)(CCS)[C@@]1(Cl)C2=C[C@]21Br | 127 ± 4 | -15 ± 4
C=NC1CS1.OC1=CC1Cl | CN([C@@H]1C(O)=C1Cl)[C@H]1CS1 | 162 ± 3 | -49 ± 3
C=NC(C)C=O.SN=C1CCC1 | C/C(C=O)=N/CN(S)C1CCC1 | 170 ± 4 | -43 ± 4
C=C=C1OS1.CC#CNOC | CON=C=C(C)C/C=C1\OS1 | 81 ± 4 | -244 ± 3
COC#CC=N.N=C1OC1O | COC(=C=CN)/N=C1\OC1O | 123 ± 3 | -111 ± 3